Computed reactions, easiest found (electronic energies, gas phase; products apart; closed-shell steps only)

{"reactant": "C/C=N/C(CS)SC", "reactions_kj_mol": [{"product": "CS[C@@H]1CS[C@H](C)N1", "barrier": 143, "reaction_energy": -57, "error": 2}, {"product": "C=S.CC/N=C/CS", "barrier": 187, "reaction_energy": 117, "error": 2}, {"product": "C=CNC(CS)SC", "barrier": 288, "reaction_energy": 22, "error": 2, "type": "[1,3] hydrogen shift"}, {"product": "C=C(/N=C/C)SC.S", "barrier": 301, "reaction_energy": 77, "error": 2, "type": "loss of hydrogen sulfide"}, {"product": "C[C@@H]1CS[C@H](CS)N1", "barrier": 341, "reaction_energy": -61, "error": 2}, {"product": "C/C=N/CSC.C=S", "barrier": 357, "reaction_energy": 122, "error": 2}]}

---

{"reactant": "CC(=C=O)C1CONS1", "reactions_kj_mol": [{"product": "CC1=CCO[NH+]([S-])C1=O", "barrier": 86, "reaction_energy": -9, "error": 3, "type": "[2,3] sigmatropic shift"}, {"product": "CC(=C=O)C(C[O-])[S+]=N", "barrier": 149, "reaction_energy": 135, "error": 9, "type": "ring opening"}, {"product": "C/C(=C\\[O-])C1CON=[S+]1", "barrier": 155, "reaction_energy": 71, "error": 9, "type": "[1,5] hydrogen shift"}, {"product": "CC1=C(O)N2OCC1S2", "barrier": 179, "reaction_energy": -4, "error": 3}, {"product": "C[C@@H]1C(=O)[C@@H]2ONS[C@H]12", "barrier": 273, "reaction_energy": -20, "error": 3}]}

---

{"reactant": "N=C1C[BH-]([N+]2(CO)CCN2)C1", "reactions_kj_mol": [{"product": "C=O.N=C1C[B-]2(C1)NCC[NH2+]2", "barrier": 254, "reaction_energy": -147, "error": 3, "type": "loss of formaldehyde"}]}

---

{"reactant": "CC1(C)CCCC1/C=N/N", "reactions_kj_mol": [{"product": "CC1(C)CCCC1C#N.N", "barrier": 254, "reaction_energy": -93, "error": 3, "type": "loss of ammonia"}, {"product": "CC1(C)CCCC1C#[N+][NH-].[H][H]", "barrier": 304, "reaction_energy": 229, "error": 3, "type": "loss of hydrogen"}]}

---

{"reactant": "CC1=NC=COC1", "reactions_kj_mol": [{"product": "C=C(C)/N=C\\C=O", "barrier": 138, "reaction_energy": 37, "error": 2, "type": "ring opening"}, {"product": "CC1=NCC=[O+][CH-]1", "barrier": 211, "reaction_energy": 143, "error": 2, "type": "hydrogen shift"}, {"product": "CC1=COCC=N1", "barrier": 213, "reaction_energy": 10, "error": 2, "type": "[1,5] hydrogen shift"}, {"product": "C=C1COC=CN1", "barrier": 289, "reaction_energy": 23, "error": 2, "type": "[1,3] hydrogen shift"}, {"product": "C[C@@H]1N=C[C@H]2O[C@@H]12", "barrier": 302, "reaction_energy": 49, "error": 2}]}

---

{"reactant": "CC1(C)OCCC1=S", "reactions_kj_mol": [{"product": "CC1(C)OCC=C1S", "barrier": 236, "reaction_energy": 15, "error": 2}, {"product": "CC1(C)[OH+]CC=C1[S-]", "barrier": 270, "reaction_energy": 204, "error": 2, "type": "hydrogen shift"}, {"product": "C=C(C)C(=S)CCO", "barrier": 282, "reaction_energy": 51, "error": 2}]}

---

{"reactant": "C[C@@H](F)[C@H]1COC[C@@H]1C", "reactions_kj_mol": [{"product": "C/C=C1\\COCC1C.F", "barrier": 258, "reaction_energy": 59, "error": 3, "type": "loss of hydrogen fluoride"}, {"product": "C=C[C@H]1COC[C@@H]1C.F", "barrier": 260, "reaction_energy": 68, "error": 3, "type": "loss of hydrogen fluoride"}, {"product": "C=C([C@@H](C)F)[C@@H](C)CO", "barrier": 360, "reaction_energy": 42, "error": 3}, {"product": "C=C(C)[C@H](CO)[C@@H](C)F", "barrier": 360, "reaction_energy": 37, "error": 3}, {"product": "C[C@H]([C@@H](C)F)[C@@H](C)C=O", "barrier": 373, "reaction_energy": -5, "error": 9}]}

---

{"reactant": "CC1=NNC1(C)O", "reactions_kj_mol": [{"product": "C/C(O)=C(/C)N=N", "barrier": 156, "reaction_energy": -21, "error": 2, "type": "ring opening"}, {"product": "CC(=O)/C(C)=N\\N", "barrier": 164, "reaction_energy": -76, "error": 2}, {"product": "CC(=O)C(C)N=N", "barrier": 241, "reaction_energy": -35, "error": 2}, {"product": "CC1=NN=C1C.O", "barrier": 305, "reaction_energy": 149, "error": 2, "type": "loss of water"}]}

---

{"reactant": "CC1=CC(N)N1", "reactions_kj_mol": [{"product": "CC(=N)/C=C/N", "barrier": 64, "reaction_energy": -88, "error": 2, "type": "ring opening"}, {"product": "C=C1[CH-]C(N)[NH2+]1", "barrier": 315, "reaction_energy": 178, "error": 2, "type": "[1,3] hydrogen shift"}]}

---

{"reactant": "OC1(NC=S)C[SiH2][SiH2]1", "reactions_kj_mol": [{"product": "N=CS.O=C1C[SiH2][SiH2]1", "barrier": 158, "reaction_energy": 98, "error": 2}, {"product": "OC1(/N=C/S)C[SiH2][SiH2]1", "barrier": 167, "reaction_energy": 38, "error": 3, "type": "[1,3] hydrogen shift"}, {"product": "N=CS.OC1=[SiH][SiH2]C1", "barrier": 235, "reaction_energy": 178, "error": 3}, {"product": "NC=S.O=C1C[SiH2][SiH2]1", "barrier": 237, "reaction_energy": 51, "error": 2}, {"product": "C[SiH2][SiH2]/C(O)=N/C=S", "barrier": 239, "reaction_energy": -33, "error": 9}, {"product": "O.S=C/N=C1\\C[SiH2][SiH2]1", "barrier": 252, "reaction_energy": 87, "error": 2, "type": "loss of water"}]}

---

{"reactant": "C=C(NC(C)(C)O)PC", "reactions_kj_mol": [{"product": "CC(C)=O.CPC(C)=N", "barrier": 167, "reaction_energy": 20, "error": 3, "type": "loss of acetone"}, {"product": "C=C(N)PC.CC(C)=O", "barrier": 184, "reaction_energy": 36, "error": 3, "type": "loss of acetone"}, {"product": "C/P=C(/C)NC(C)(C)O", "barrier": 221, "reaction_energy": -10, "error": 3, "type": "[1,3] hydrogen shift"}, {"product": "C=C(N=C(C)C)PC.O", "barrier": 235, "reaction_energy": 42, "error": 3, "type": "loss of water"}, {"product": "CP/C(C)=N\\C(C)(C)O", "barrier": 260, "reaction_energy": -18, "error": 3, "type": "[1,3] hydrogen shift"}, {"product": "C.C=C(NC(C)=O)PC", "barrier": 335, "reaction_energy": -18, "error": 3, "type": "loss of methane"}]}

---

{"reactant": "NC(NO)/C(F)=C\\O", "reactions_kj_mol": [{"product": "[NH3+]C([N-]O)/C(F)=C\\O", "barrier": 234, "reaction_energy": 214, "error": 2, "type": "[1,3] hydrogen shift"}, {"product": "N=C(N)/C(F)=C\\O.O", "barrier": 259, "reaction_energy": -176, "error": 3, "type": "loss of water"}, {"product": "N.O/C=C(F)\\C=N\\O", "barrier": 275, "reaction_energy": 12, "error": 2, "type": "loss of ammonia"}]}